Calculated start, saddle point and product (gas phase, electronic energies; machine-learned potential, ±0.7 kcal/mol)

CCC(=C=S)C=N → CCC1=CNC1=S (ring closure (ring of 4))

Reactant (Å):
C 1.02 -1.26 0.90
C -0.27 -0.46 1.02
C -0.35 0.64 -0.01
C -0.19 1.91 0.31
S -0.02 3.42 0.63
C -0.62 0.27 -1.41
N -0.62 1.00 -2.46
H 1.14 -1.66 -0.11
H 1.02 -2.10 1.59
H 1.89 -0.64 1.11
H -1.13 -1.11 0.89
H -0.35 -0.03 2.02
H -0.85 -0.79 -1.54
H -0.38 1.96 -2.23

Transition state (Å), 36 kcal/mol above it:
C 1.19 -1.14 1.05
C -0.22 -0.54 1.02
C -0.42 0.38 -0.14
C -0.30 1.77 -0.18
S -0.33 3.18 0.50
C -0.89 0.24 -1.42
N -0.73 1.39 -2.14
H 1.39 -1.71 0.14
H 1.31 -1.81 1.90
H 1.94 -0.36 1.12
H -0.96 -1.34 0.95
H -0.41 0.00 1.94
H -1.54 -0.56 -1.79
H 0.26 1.62 -2.25

Product (Å), at 8 kcal/mol:
C 1.12 -0.86 1.39
C -0.34 -0.66 0.98
C -0.47 0.18 -0.24
C -0.14 1.59 -0.54
S 0.65 2.81 0.13
C -0.93 0.07 -1.50
N -0.79 1.48 -1.84
H 1.67 -1.38 0.61
H 1.19 -1.45 2.30
H 1.60 0.10 1.56
H -0.82 -1.62 0.80
H -0.88 -0.18 1.80
H -1.36 -0.69 -2.13
H -0.20 1.73 -2.62

Changing bonds at start, saddle and product (Å; atoms numbered as listed): C4-N7 2.95, 2.04, 1.45


C[C@@]1(F)C[C@](N)(S)OCS1 → C[C@@]1(F)C[C@]([NH3+])([S-])OCS1 ([1,3] hydrogen shift)

Reactant (Å):
C -0.87 -0.19 -1.99
C 0.45 -0.42 -1.30
F 1.44 -0.24 -2.27
C 0.79 0.57 -0.19
C -0.06 0.49 1.10
N -1.31 1.20 1.10
S 1.01 1.22 2.40
O -0.43 -0.84 1.40
C 0.57 -1.77 1.07
S 0.57 -2.14 -0.71
H -0.96 -0.88 -2.83
H -0.92 0.84 -2.37
H -1.70 -0.37 -1.31
H 0.71 1.58 -0.59
H 1.84 0.40 0.05
H -1.94 0.83 0.40
H -1.16 2.19 0.94
H 0.05 1.17 3.33
H 1.55 -1.43 1.41
H 0.32 -2.71 1.57

Transition state (Å), 31 kcal/mol above it:
C -0.88 -0.02 -1.86
C 0.49 -0.33 -1.30
F 1.40 -0.08 -2.31
C 0.90 0.55 -0.13
C 0.11 0.38 1.17
N -1.15 1.19 1.25
S 0.95 1.09 2.61
O -0.36 -0.95 1.32
C 0.61 -1.89 0.94
S 0.63 -2.10 -0.87
H -1.07 -0.64 -2.74
H -0.93 1.03 -2.16
H -1.65 -0.24 -1.13
H 0.86 1.59 -0.44
H 1.95 0.33 0.09
H -1.97 0.58 1.31
H -1.26 1.85 0.49
H -0.62 1.63 2.31
H 1.59 -1.61 1.32
H 0.32 -2.86 1.35

Product (Å), at 20 kcal/mol:
C -0.98 -0.14 -1.77
C 0.43 -0.41 -1.27
F 1.27 -0.23 -2.36
C 0.93 0.54 -0.20
C 0.28 0.46 1.19
N -1.03 1.29 1.18
S 1.24 1.12 2.49
O -0.31 -0.83 1.39
C 0.61 -1.84 1.06
S 0.60 -2.15 -0.74
H -1.18 -0.78 -2.63
H -1.07 0.90 -2.08
H -1.71 -0.39 -1.01
H 0.86 1.56 -0.58
H 1.99 0.34 -0.05
H -1.70 1.02 0.45
H -0.76 2.26 1.12
H -1.42 1.13 2.11
H 1.60 -1.57 1.41
H 0.29 -2.76 1.53

Bond lengths, start to saddle to product (Å; atoms in order): S7-H18 1.34, 1.68, 2.69; N6-H18 2.61, 1.27, 1.02


CC(=O)NC1=CC1CC(=O)O → CC(=O)/N=C1\[C@@H]2[C@H]1CC2(O)O

Reactant (Å):
C -0.94 -1.22 1.12
C -0.81 -0.12 0.44
C -0.47 0.01 1.88
N -0.87 0.57 -0.73
C -1.24 -0.04 -1.92
C -1.08 0.84 -3.13
O -1.65 -1.17 -1.96
C 0.98 0.17 2.34
C 1.93 -0.10 1.21
O 2.04 0.59 0.23
O 2.65 -1.23 1.39
H -1.22 -2.25 1.19
H -1.17 0.52 2.54
H -0.38 1.44 -0.77
H -1.78 1.68 -3.08
H -0.07 1.25 -3.19
H -1.29 0.26 -4.02
H 1.19 -0.49 3.18
H 1.15 1.20 2.66
H 3.20 -1.32 0.60

Transition state (Å), 54 kcal/mol above it:
C -0.67 -1.20 1.04
C -0.94 -0.02 0.46
C -0.64 0.04 1.94
N -0.92 0.78 -0.58
C -1.15 0.11 -1.80
C -0.90 0.99 -3.00
O -1.53 -1.04 -1.90
C 0.80 0.30 2.26
C 1.41 -0.36 1.04
O 1.61 0.29 -0.07
O 2.25 -1.36 1.25
H -0.84 -2.26 1.04
H -1.43 0.31 2.63
H 0.76 0.79 -0.34
H -1.58 1.84 -2.98
H 0.11 1.40 -2.96
H -1.04 0.42 -3.91
H 1.13 -0.22 3.16
H 1.11 1.35 2.31
H 2.66 -1.59 0.40

Product (Å), at 24 kcal/mol:
C 0.03 -0.98 0.65
C -0.72 0.23 0.40
C -0.43 0.08 1.80
N -1.49 0.84 -0.40
C -1.60 0.28 -1.71
C -1.55 1.31 -2.80
O -1.77 -0.90 -1.90
C 1.05 0.37 2.08
C 1.48 -0.68 1.04
O 2.32 -0.29 -0.01
O 2.10 -1.72 1.70
H -0.34 -1.97 0.39
H -1.20 -0.01 2.54
H 1.81 0.21 -0.65
H -2.35 2.03 -2.64
H -0.61 1.86 -2.74
H -1.65 0.83 -3.76
H 1.36 0.06 3.07
H 1.37 1.39 1.89
H 2.40 -2.34 1.02

Bond lengths, start to saddle to product (Å; atoms in order): N4-H14 1.01, 1.70, 3.37; C1-C9 3.08, 2.24, 1.53; O10-H14 2.75, 1.02, 0.96